Easiest reactions found, calculated (gas phase, no zero-point energy; reactants and products apart; closed-shell steps only; from a machine-learned potential)

product, barrier, reaction energy (kcal/mol)

Reactions of C=N[C@@H](OCC)[C@@H](C)NC
C/C=N\C.CCO/C=N\C	51 ± 1	14 ± 1
C/C=N\C.CCO/C=N/C	54 ± 1	10 ± 1

---

Reactions of CC1(N)CO/C1=C(\N)C#N
CC1([NH3+])[CH-]O/C1=C(\N)C#N	72 ± 1	68 ± 1
CC1=C(C(=N)C#N)OC1.N	75 ± 1	24 ± 1
C[C@@]1(N)C[C@]1(O)C(=N)C#N	78 ± 1	0 ± 1

---

Reactions of CCCC(=O)COP(=O)(O)O
CCCC1(O)COP(=O)(O)O1	26 ± 1	3 ± 1
CCC/C(O)=C/OP(=O)(O)O	37 ± 1	11 ± 1
CC/C=C(\O)COP(=O)(O)O	39 ± 1	11 ± 1
CC/C=C(/O)COP(=O)(O)O	46 ± 1	15 ± 1

---

Reactions of O=C(CCCO)CC1CCC1
OC1(CC2CCC2)CCCO1	40 ± 1	-4 ± 1
OCCC/C(O)=C/C1CCC1	75 ± 1	12 ± 1
C=CCC(=O)CC1CCC1.O	75 ± 1	14 ± 1
C=C1CCC1.O=CCCCO	79 ± 1	31 ± 1
CCC/C=C\C(=O)CCCO	85 ± 1	-5 ± 1
CCCO.O=C=CC1CCC1	90 ± 1	29 ± 1
C=O.CCC(=O)CC1CCC1	94 ± 1	19 ± 1

---

Reactions of COC(=O)CC(=O)COP(=O)(O)O
COC(=O)/C=C(/O)COP(=O)(O)O	32 ± 1	5 ± 1
COC(=O)C/C(O)=C/OP(=O)(O)O	39 ± 1	9 ± 1
COC(=O)CC(=O)COP(=O)([O-])[OH2+]	50 ± 1	28 ± 1
COC(O)C1OP(=O)(O)OCC1=O	80 ± 1	26 ± 1

---

Reactions of C=C(N)/C(C)=C\N(O)C(=C)F
C=C(F)/N=C/C(C)=C(/N)CO	37 ± 2	-43 ± 1

---

Reactions of NC1(O)C(=O)NN1Cl
NC(=O)C(=O)NNCl	13 ± 1	-32 ± 1
N=NC(N)(O)C(=O)Cl	16 ± 1	-21 ± 1
N=C(O)C(=O)NNCl	24 ± 1	-18 ± 1
Cl.NC1(O)N=NC1=O	36 ± 1	1 ± 1
Cl.N/C(O)=N/N=C=O	37 ± 1	-34 ± 1

---

Reactions of CC(S)/C=C/F.COC=N
CO[C@@H](N)[C@@H](F)/C=C(/C)S	41 ± 1	-15 ± 1
CO[C@@H](N)[C@H](F)/C=C(/C)S	43 ± 1	-16 ± 1
COCNC(F)/C=C(/C)S	46 ± 1	-13 ± 1
CO[C@@H](F)[C@@H](C=N)[C@H](C)S	66 ± 1	-17 ± 1
CO/C=N/[C@@H](CF)[C@H](C)S	67 ± 1	-21 ± 1

---

Reactions of C=C=C(C=C)C1CCCP1
C#C/C(=C\C)C1CCCP1	49 ± 1	0 ± 1
C=C1/C(=C/C)C2CCCP12	50 ± 2	-21 ± 1
C1=CPCC1.C=CC#CC	56 ± 1	22 ± 1

---

Reactions of CC(=O)COc1ccccc1
C=C1COC2(C=CC=CC2)O1	67 ± 1	31 ± 1
C/C(O)=C\Oc1ccccc1	68 ± 1	11 ± 1
C=C(O)COc1ccccc1	70 ± 1	10 ± 1

---

Reactions of C=CC[C@@H](CC)[C@H](N)Cl
C=CCC(C=N)CC.Cl	28 ± 1	18 ± 1
C/C=C/C(N)Cl.C=CC	63 ± 1	22 ± 1
CC[C@@H]1CCCN[C@@H]1Cl	67 ± 1	-18 ± 1
C=CC/C(=C\Cl)CC.N	83 ± 1	18 ± 1

---

Reactions of CCC(C)(CO)NCNO
CCC(C)(CO)NC=N.O	61 ± 1	-39 ± 1
C=O.CCC(C)NCNO	98 ± 1	23 ± 1
CC/C(C)=N\CNO.CO	106 ± 1	20 ± 1